Isomers by computed energy, eV (gas phase, no zero-point energy; best shapes found; ±0.03 eV)

| isomer | energy |
|---|---|
| COC1(C)N=NCCC1=O | 0.00 |
| COC1=NN=CCC1OC | 0.18 |
| COC1=CCNN=C1OC | 0.23 |
| COC1=NNCCC12CO2 | 0.33 |
| COC1=C(OC)N=NCC1 | 0.79 |
| C=N/N=C(/OC)C(=C)OC | 0.89 |
| COC1=NN2C[C@H]2[C@H]1OC | 0.97 |
| CO[C@H]1N2N=CC[C@]12OC | 1.16 |
| COC1=C(OC)[N-][NH+]=CC1 | 1.16 |